Easiest reactions found, calculated (electronic energies, gas phase; products apart; closed-shell steps only)

**C=C[C@H]1C[C@](P)(CO)C1**

| product | barrier (kJ/mol) | reaction energy (kJ/mol) | kind |
|---|---|---|---|
| C=C(P)CO.C=CC=C | 246 ± 9 | 75 ± 3 | retro-[2+2] cycloaddition |
| C=CC(C)CC(=P)CO | 307 ± 3 | -21 ± 3 |  |
| C=C[C@@H]1CC[C@](O)(P)C1 | 372 ± 3 | -83 ± 3 |  |


**C[Si@@H]1CO[C@]1(Cl)CO**

| product | barrier (kJ/mol) | reaction energy (kJ/mol) | kind |
|---|---|---|---|
| C=C(Cl)OC[SiH](C)O | 148 ± 2 | -145 ± 2 |  |
| C[SiH]1CO/C1=C/O.Cl | 177 ± 2 | 89 ± 2 | loss of hydrogen chloride |
| C[Si]1=C(CO)OC1.Cl | 231 ± 2 | 194 ± 2 | loss of hydrogen chloride |
| C[SiH](CCl)C(=O)CO | 258 ± 2 | -69 ± 2 |  |
| C[SiH](CO)/C(Cl)=C/O | 292 ± 2 | -50 ± 2 |  |
| C[Si]1(C)OC1(Cl)CO | 295 ± 3 | -129 ± 2 |  |


**BC[C@@H]1N[C@]1(N)O**

| product | barrier (kJ/mol) | reaction energy (kJ/mol) | kind |
|---|---|---|---|
| BCC(N)C(N)=O | 114 ± 2 | -141 ± 2 |  |
| BCC(N)C(=N)O | 174 ± 2 | -81 ± 2 |  |
| [BH2-]=C[C@@H]1[NH2+][C@]1(N)O | 184 ± 2 | 72 ± 2 | [1,3] hydrogen shift |
| BCC1NC1=O.N | 197 ± 2 | 67 ± 2 | loss of ammonia |
| BCC1N=C1N.O | 240 ± 2 | 74 ± 2 | loss of water |